Computed reactions, easiest found (electronic energies, gas phase; reactants and products apart; closed-shell steps only; machine-learned potential)

Reactions of CC1OC=C1Cl

| product | barrier (kcal/mol) | reaction energy (kcal/mol) | kind |
|---|---|---|---|
| C/C=C(\Cl)C=O | 25 ± 1 | -28 ± 1 | ring opening |
| C/C=C(/Cl)C=O | 31 ± 1 | -24 ± 1 | ring opening |
| C#CCl.CC=O | 62 ± 1 | 21 ± 1 | retro-[2+2] cycloaddition |
| CC1=[O+][CH-]C1Cl | 66 ± 1 | 46 ± 2 | [1,2] hydrogen shift |

Reactions of CC1=C(F)C(C)(N=S)CC1

| product | barrier (kcal/mol) | reaction energy (kcal/mol) | kind |
|---|---|---|---|
| CC1=CC[C@]2(C)N(S)[C@]12F | 23 ± 2 | -4 ± 2 |  |
| C=C1CC[C@]2(C)N(S)[C@]12F | 49 ± 2 | 3 ± 2 |  |

Reactions of CO[C@H]1C[C@](C)(F)[C@@H]1Cl

| product | barrier (kcal/mol) | reaction energy (kcal/mol) | kind |
|---|---|---|---|
| C=C(F)CC(CCl)OC | 70 ± 2 | 1 ± 1 |  |

Reactions of CC(=O)C(F)(S)C#CF

| product | barrier (kcal/mol) | reaction energy (kcal/mol) | kind |
|---|---|---|---|
| C[C@]1(O)S[C@@]1(F)C#CF | 31 ± 1 | 5 ± 1 |  |
| CC1(S)OC(F)=C=C1F | 32 ± 1 | 2 ± 1 |  |
| CC(=O)C(=S)C#CF.F | 45 ± 1 | 5 ± 1 | loss of hydrogen fluoride |
| CC(=O)C1(F)S/C1=C/F | 56 ± 2 | -24 ± 1 |  |
| C=C=O.FC=C=C(F)S | 60 ± 1 | 12 ± 1 | loss of ketene |
| C.FC#CC(F)=S.[C-]#[O+] | 67 ± 1 | 15 ± 1 |  |
| CC=O.FC#CC(F)=S | 74 ± 1 | 18 ± 1 | loss of acetaldehyde |

Reactions of C[C@H](C=O)[C@@H]1ONS1

| product | barrier (kcal/mol) | reaction energy (kcal/mol) | kind |
|---|---|---|---|
| CC(C=O)C=O.N=S | 27 ± 2 | -14 ± 2 | retro-[2+2] cycloaddition |
| CC(C=O)C=S.N=O | 36 ± 2 | 13 ± 1 | retro-[2+2] cycloaddition |

Reactions of C/C=N\N1CS1.CC(=N)C1CS1

| product | barrier (kcal/mol) | reaction energy (kcal/mol) | kind |
|---|---|---|---|
| C=C/N=N/CS.CC(=N)C1CS1 | 30 ± 1 | -9 ± 1 |  |

Reactions of CC1=COC=C(F)C1(C)F

| product | barrier (kcal/mol) | reaction energy (kcal/mol) | kind |
|---|---|---|---|
| CC1=C(F)[CH-][O+]=CC1(C)F | 40 ± 1 | 30 ± 1 | [1,2] shift of a group |
| C=C1C(C)=COC=C1F.F | 42 ± 1 | 8 ± 1 | loss of hydrogen fluoride |
| C#CC.C/C(F)=C(\F)C=O | 83 ± 1 | 48 ± 1 | retro-[4+2] cycloaddition |
| CC1=C[C@](F)(C=O)[C@]1(C)F | 88 ± 2 | 11 ± 1 | [1,3] shift of a group |

Reactions of CC1=C(F)[C@H](N)[C@@H]2O[C@H]12

| product | barrier (kcal/mol) | reaction energy (kcal/mol) | kind |
|---|---|---|---|
| CC(=C/C=O)/C(F)=C\N | 39 ± 1 | -9 ± 1 |  |
| CC1=C(F)C(N)C=[O+][CH-]1 | 55 ± 2 | 23 ± 1 | ring opening |
| CC1=COCC(N)=C1F | 70 ± 1 | -12 ± 1 |  |

Reactions of C=C/C(=C(/O)S)N(O)S

| product | barrier (kcal/mol) | reaction energy (kcal/mol) | kind |
|---|---|---|---|
| C=C/C(=N/S)C(=O)S.O | 18 ± 1 | -39 ± 1 | loss of water |
| C=C/C(=N/O)C(=O)S.S | 32 ± 1 | -14 ± 1 | loss of hydrogen sulfide |
| C=C/C(=N\O)C(O)=S.S | 42 ± 2 | -14 ± 1 | loss of hydrogen sulfide |
| C=C/C(=N\S)C(O)=S.O | 46 ± 2 | -41 ± 1 | loss of water |

Reactions of C#CCC(C)=C1CP(F)C1

| product | barrier (kcal/mol) | reaction energy (kcal/mol) | kind |
|---|---|---|---|
| C=C1CC1(C)C1=CP(F)C1 | 47 ± 1 | 2 ± 1 |  |
| C=C1CP(F)C=C2CC12C | 54 ± 2 | -5 ± 1 |  |
| C#CC/C(C)=C1/C=PC1.F | 64 ± 1 | 34 ± 1 | loss of hydrogen fluoride |
| C#C[C@H]1[C@@H](C)C12CP(F)C2 | 68 ± 1 | 7 ± 1 |  |
| C#CC/C(C)=C(C)/C=P\F | 89 ± 1 | 3 ± 1 |  |

Reactions of SC=C=C1CCC=C1Cl

| product | barrier (kcal/mol) | reaction energy (kcal/mol) | kind |
|---|---|---|---|
| S=C/C=C1/CCC=C1Cl | 43 ± 1 | -17 ± 1 | [1,3] hydrogen shift |
| ClC1=C(C2=CS2)CCC1 | 53 ± 1 | 14 ± 1 |  |
| S/C=C\C1=C(Cl)C=CC1 | 71 ± 1 | -17 ± 1 | [1,5] hydrogen shift |
| S/C=C/C1=C(Cl)C=CC1 | 71 ± 1 | -19 ± 1 | [1,5] hydrogen shift |
| C=C/C(Cl)=C1\C\C1=C\S | 73 ± 2 | 27 ± 1 | [1,5] shift of a group |

Reactions of CC#CSC(C)(F)C(C)C

| product | barrier (kcal/mol) | reaction energy (kcal/mol) | kind |
|---|---|---|---|
| C=C(F)C(C)C.CC=C=S | 46 ± 1 | 14 ± 1 |  |
| CC(C)=C(C)F.CC=C=S | 46 ± 1 | 11 ± 1 |  |
| C=C(SC#CC)C(C)C.F | 56 ± 1 | 17 ± 1 | loss of hydrogen fluoride |
| C=C(F)C(C)C.CC#CS | 60 ± 1 | 25 ± 1 |  |
| CC#CSC(C)C(C)(C)F | 85 ± 1 | -2 ± 1 |  |